Isomers, calculated energies in kJ/mol (electronic energies, gas phase; best shapes found; machine-learned potential, ±2 kJ/mol)

isomer,energy
CC(=S)CC(C)C,0
C[C@@H]1C[C@](C)(S)C1,31
C[C@H]1C[C@@]1(C)CS,49

isomer,energy
C=CNC(=N)C(=O)O,0
C=C/N=C(/N)C(=O)O,22
C/C=N\C(=[NH2+])C(=O)[O-],55
NC1(C(=O)O)CC=N1,70
C=C=NC(N)=C(O)O,163
NC(=C=O)/N=C\CO,193
C=CN1C(=N)C1(O)O,232

isomer,energy
N=C1C(=O)CC=C1S,0
CC1C(=O)C(=N)C1=S,116
N=C1C(=S)[C@H]2C[C@@]12O,176
N=CC(=S)C1CC1=O,179

isomer,energy
NC1CC(=O)N1,0
N=CO/C=C/N,93
N=C[C@@H]1O[C@@H]1N,128
N/C=[NH+]\C=C\[O-],140
N[C@H]1N[C@H]2O[C@@H]12,199
O[C@@H]1N[C@@H]2N[C@@H]21,213